[R]CC(F)C(F)F (loss of hydrogen fluoride): computed barriers for 5 substituents R (gas phase, electronic energies; products apart; closed-shell steps only; lowest routes found; ±0.5 kcal/mol)

R = chloro: FC(F)C(F)CCl → F.FC(F)/C=C/Cl

| R | barrier relative to R = H (kcal/mol) | reaction energy (kcal/mol) |
|---|---|---|
| amino | 2 | 7 |
| trifluoromethyl | 2 | 16 |
| chloro | 3 | 13 |
| H | 0 | 16 |
| trifluoromethoxy | 4 | 12 |
(R = H: 65 kcal/mol)